Isomers, calculated energies in kcal/mol (gas phase, electronic energies; best shapes found; from a machine-learned potential, ±0.6 kcal/mol)

| isomer | energy |
|---|---|
| CC#C/C=C(C)/C(Br)=C/C | 0.0 |
| C=C(C=C=CC)/C(Br)=C/C | 4.6 |
| C=C/C(Br)=C(/C)CC#CC | 5.8 |
| CC=C=CC1(C)C(C)=C1Br | 34.8 |

---

| isomer | energy |
|---|---|
| N#CC1=C(S)OCCCC1 | 0.0 |
| N=C=C1CCCCOC1=S | 16.8 |
| C=CCCC(=C=N)C(=O)S | 17.2 |
| N=C=C(C=S)CCCC=O | 22.2 |
| N=C=C1C[C@H]2CCO[C@@]12S | 33.2 |
| N[C][C@]12C[C@H]1CCOC2=S | 44.9 |

---

| isomer | energy |
|---|---|
| O=C(O)/C(=C/Br)CCl | 0.0 |
| O=C(O)/C(Cl)=C/CBr | 0.8 |
| C=C(C(=O)O)C(Cl)Br | 2.8 |
| O=C(O)[C@]1(Cl)C[C@H]1Br | 11.5 |
| OC1=C(Cl)C(Br)CO1 | 15.9 |
| OC(O)=C(Cl)/C=C/Br | 25.3 |

---

| isomer | energy |
|---|---|
| O=C1CNCO/C1=C/O | 0.0 |
| O=CC1=C(O)CNCO1 | 3.0 |
| O=CC1OCNCC1=O | 5.3 |
| C=NCC(=O)C(O)C=O | 12.1 |
| O=CC1OCNC=C1O | 12.7 |
| O=C[C@H]1OCN2C[C@]12O | 22.2 |
| O[C@H]1OC2=CNCO[C@H]21 | 32.8 |

---

| isomer | energy |
|---|---|
| C=C(C#CC)CBr | 0.0 |
| CC#CC1(Br)CC1 | 11.0 |
| C=C=C=C(Br)CC | 11.2 |
| CC(Br)=C=C1CC1 | 19.7 |

---

| isomer | energy |
|---|---|
| N=CCC(O)[SiH2]S | 0.0 |
| N=C(S)CC(O)[SiH3] | 25.5 |
| OC([SiH3])C/C=N/S | 38.5 |
| OC([SiH3])C/C=[NH+]\[S-] | 39.8 |
| O[C@H]([SiH3])C[C@@H]1NS1 | 44.3 |